Computed reactions and their energies (gas phase, no zero-point energy; products apart; closed-shell steps only; machine-learned potential, ±1.4 kJ/mol)

# CC(CC=O)C(=O)O
  C[C@@H]1C[C@H](O)OC1=O   reaction energy -21 kJ/mol
  C[C@@H]1C[C@@H](O)OC1=O   reaction energy -24 kJ/mol
  CC1C=COC1(O)O   reaction energy 64 kJ/mol
  CC1=C(O)OC(O)C1   reaction energy 79 kJ/mol
  CC(C=O)CC(=O)O   reaction energy -5 kJ/mol
  CCCC=O.O=C=O   reaction energy -20 kJ/mol  (loss of carbon dioxide)

# COc1ccc(C(C)CC=O)cc1
  COC1=C[C@@H]2C3=C[C@H]1O[C@H]2C[C@@H]3C   reaction energy 197 kJ/mol
  C/C=C/C=O.COc1ccccc1   reaction energy 85 kJ/mol
  C=O.CC(CC=O)c1ccccc1   reaction energy 54 kJ/mol  (loss of formaldehyde)